Isomers, calculated energies in eV (gas phase, electronic energies; best shapes found)

| isomer | energy |
|---|---|
| CCC1(C)COCO1 | 0.00 |
| COC1(C)CCOC1 | 0.42 ± 0.01 |
| C=C(C)COCOC | 0.93 ± 0.01 |

---

| isomer | energy |
|---|---|
| CS(=O)C(=C\O)/C=C/C(N)=O | 0.00 |
| CS(=O)C(C=O)/C=C/C(N)=O | 0.24 ± 0.03 |
| CS(=O)C(C=O)/C=C/C(=N)O | 0.83 ± 0.03 |

---

| isomer | energy |
|---|---|
| O=C(CS)C(S)Cl | 0.00 |
| OC(Cl)(C=S)CS | 0.13 ± 0.02 |
| O/C(CS)=C(\S)Cl | 0.22 ± 0.02 |
| O[C@]1([C@H](S)Cl)CS1 | 0.25 ± 0.02 |
| O[C@]1([C@@H](S)Cl)CS1 | 0.25 ± 0.02 |
| O/C(=C/S)C(S)Cl | 0.40 ± 0.02 |

---

| isomer | energy |
|---|---|
| CC(C=O)CC=S | 0.00 |
| CC(C=O)/C=C/S | 0.03 ± 0.02 |
| CC(=C/O)/C=C/S | 0.14 ± 0.02 |
| C[C@H]1[C@H](O)[C@@H]1C=S | 0.62 ± 0.02 |
| C[C@H]1[C@H](O)[C@H]1C=S | 0.65 ± 0.02 |
| C/C(=C/[O-])CC=[SH+] | 2.33 ± 0.09 |

---

| isomer | energy |
|---|---|
| C[Si](C)(C)O/C=C\C=C/S | 0.00 |
| C[Si](C)(C)[C@H]1C=CS[C@H]1O | 0.46 ± 0.03 |
| C[Si](C)(C)C(C=O)/C=C\S | 0.77 ± 0.03 |
| C[Si](C)(C)[C-]1C=C[SH+]OC1 | 2.84 ± 0.03 |

---

| isomer | energy |
|---|---|
| O=C1CCC=CO1 | 0.00 |
| O=C1CC=CCO1 | 0.15 ± 0.01 |
| C=C/C=C\OC=O | 0.83 ± 0.01 |
| O=C/C=C\CC=O | 0.96 ± 0.01 |
| O=C/C=C\C=C/O | 1.03 ± 0.01 |
| O=C=C[C@H]1C[C@H]1O | 1.77 ± 0.01 |
| O=C=CC1CCO1 | 1.80 ± 0.01 |

---

| isomer | energy |
|---|---|
| Nc1ccc(CC(=O)Br)cc1 | 0.00 |
| Nc1ccc(C(Br)C=O)cc1 | 0.49 ± 0.03 |
| N=C1C=CC(CC(=O)Br)C=C1 | 1.14 ± 0.03 |
| N=C1C=CC(CC(=O)Br)=CC1 | 1.21 ± 0.03 |
| NC1=C[C@H]2[C@@H](C=C1)[C@@H]2C(=O)Br | 1.40 ± 0.03 |

---

| isomer | energy |
|---|---|
| C[C@@]1(Cl)C=N[C@](C)(O)C1=S | 0.00 |
| CC(=O)/N=C\C(C)(Cl)C=S | 0.30 ± 0.03 |
| CC(=O)C(=S)C(C)(Cl)C=N | 0.34 ± 0.03 |
| C[C@@]1(Cl)C=N[C@]2(C)O[C@]12S | 0.63 ± 0.03 |

---

| isomer | energy |
|---|---|
| CC1(O)CC=C(C=O)C1 | 0.00 |
| C=CC1=COC(C)(O)C1 | 0.31 ± 0.02 |
| C=CC(C=O)CC(C)=O | 0.37 ± 0.02 |
| C=C1CC(C=O)CCO1 | 0.49 ± 0.02 |
| C=C[C@H]1CC(=C)O[C@H]1O | 0.59 ± 0.02 |
| C=C(C)OC/C=C/C=O | 1.22 ± 0.02 |

---

| isomer | energy |
|---|---|
| C#C/C=C/C(=C/O)CN | 0.00 |
| C#C/C=C/C(C=O)CN | 0.15 ± 0.03 |
| C#CC[C@H]1NC[C@H]1C=O | 0.56 ± 0.03 |
| NCC1C=C=C=COC1 | 1.51 ± 0.03 |